Calculated reactions, lowest barriers found (gas phase, no zero-point energy; products apart; closed-shell steps only)

From CCCBNC(C)=O
1. CCC[BH-]1[NH+]=C(C)O1; Ea = 16.1 ± 0.6 kcal/mol   ΔE = +6.1 ± 0.6 kcal/mol  (ring closure (ring of 4))
2. C=C=O.CCCBN; Ea = 82.2 ± 0.6 kcal/mol   ΔE = +31.8 ± 0.6 kcal/mol  (loss of ketene)
3. C.CCCBN=C=O; Ea = 90.6 ± 0.6 kcal/mol   ΔE = +13.7 ± 0.6 kcal/mol  (loss of methane)

From CC[C@H](N)[C@H](C)CN
1. C=C(C)C(N)CC.N; Ea = 75.0 ± 0.6 kcal/mol   ΔE = +11.4 ± 0.6 kcal/mol  (loss of ammonia)
2. CC.CC(C=N)CN; Ea = 102.8 ± 0.6 kcal/mol   ΔE = +17.2 ± 0.6 kcal/mol  (loss of ethane)
3. C=N.CCC(N)CC; Ea = 103.5 ± 0.6 kcal/mol   ΔE = +22.4 ± 0.6 kcal/mol
4. CCC=N.CCCN; Ea = 103.6 ± 0.6 kcal/mol   ΔE = +18.0 ± 0.6 kcal/mol

From CC([SiH3])N=O
1. C/C=N/O[SiH3]; Ea = 23.4 ± 0.4 kcal/mol   ΔE = -36.2 ± 0.3 kcal/mol  ([1,3] shift of a group)
2. CC1[SiH2][NH+]1[O-]; Ea = 44.8 ± 0.3 kcal/mol   ΔE = +24.3 ± 0.4 kcal/mol
3. CC1[SiH2]N1O; Ea = 47.4 ± 0.4 kcal/mol   ΔE = +4.3 ± 0.4 kcal/mol
4. C=C[SiH3].N=O; Ea = 51.5 ± 0.7 kcal/mol   ΔE = +29.6 ± 0.3 kcal/mol
5. C/C([SiH3])=N/O; Ea = 53.2 ± 0.3 kcal/mol   ΔE = -16.3 ± 0.4 kcal/mol  ([1,3] hydrogen shift)